Calculated reaction energies (electronic energies, gas phase; reactants and products apart; closed-shell steps only; from a machine-learned potential, ±0.6 kcal/mol)

C[C@]1(CO)NN[C@@H]1N
  CC(C=N)(CO)NN   reaction energy -7 kcal/mol

* * *

C[C@]1(C#CCl)C(=O)[C@H]2N[C@H]21
  CC1(C#CCl)C=[NH+]C=C1[O-]   reaction energy -10 kcal/mol  (ring opening)

* * *

C=C(N)C(N)=O.CCOP(F)F
  N/C(O)=C(\N)CCCOP(F)F   reaction energy 9 kcal/mol  (addition)
  CC(C/C(N)=C(/N)O)OP(F)F   reaction energy 3 kcal/mol  (addition)
  C=C(N)C(N)(O)CCOP(F)F   reaction energy 5 kcal/mol  (addition)

* * *

CCC([SiH3])(Br)CCO
  CCC1(Br)CCO[SiH2]1.[H][H]   reaction energy -11 kcal/mol  (loss of hydrogen)
  Br.C/C=C(\[SiH3])CCO   reaction energy 21 kcal/mol  (loss of hydrogen bromide)
  CCC(CCO)[SiH2]Br   reaction energy -33 kcal/mol
  Br.CC/C([SiH3])=C\CO   reaction energy 22 kcal/mol  (loss of hydrogen bromide)
  Br.C/C=C(/[SiH3])CCO   reaction energy 20 kcal/mol  (loss of hydrogen bromide)
  CC([SiH3])(CBr)CCO   reaction energy 1 kcal/mol
  Br.CCC(=[SiH2])CCO   reaction energy 42 kcal/mol  (loss of hydrogen bromide)
  C=CC([SiH3])(Br)CC.O   reaction energy 12 kcal/mol  (loss of water)
  C=O.CCC(C)([SiH3])Br   reaction energy 19 kcal/mol  (loss of formaldehyde)